Computed reactions and barriers (gas phase, electronic energies; products apart; closed-shell steps only; ±0.6 kcal/mol)

C([CH2:3][CH:1]1CC=CC[CH2:2]1)#[N:4] → C(=[CH2:3])=[NH:4].C1=CC[CH:2]=[CH:1]C1 (fragmentation): broken C1–C3, C2–H5; formed N4–H5; activation energy 73.6 kcal/mol, ΔE = +49.6 kcal/mol

C1=[CH:1]CC(C[C:3]#[N:4])C[CH2:2]1 → C1=[CH:2]C[C@@H]2C[C@H:1]1[C:3](=[NH:4])C2 (rearrangement): broken C2–H5; formed C1–C3, N4–H5; activation energy 79.1 kcal/mol, ΔE = +3.7 kcal/mol

C1=[CH:1]CC(C[C:2]#[N:3])CC1 → C1=[C:1]2CC(CC1)C[C:2]2=[NH:3] (rearrangement): broken C1–H4; formed C1–C2, N3–H4; activation energy 111.0 kcal/mol, ΔE = +34.7 kcal/mol